Reactions found by calculation (gas phase, no zero-point energy; reactants and products apart; machine-learned potential, ±0.7 kcal/mol)

CS[CH:1]=[O:2].NC1C(=O)O[NH:3]1>>CS[C@@H:1]([OH:2])[N:3]1OC(=O)[C@@H]1N
broken N3-H4; formed C1-N3, O2-H4
energy change -8 kcal/mol   barrier 35 kcal/mol

C[S:1][CH:2]=O.O=C1ONC1[NH2:3]>>C[SH:1].O=C1ONC1[NH:3][CH:2]=O
broken S1-C2, N3-H4; formed S1-H4, C2-N3
energy change -5 kcal/mol   barrier 40 kcal/mol